Computed reactions, easiest found (electronic energies, gas phase; reactants and products apart; closed-shell steps only)

Start: CN1OC1(F)CN
  CN(CN)C(=O)F   Ea = 41.5 ± 2.1 kcal/mol, energy change -64.6 ± 0.5 kcal/mol
  C/[N+]([O-])=C(\F)CN   Ea = 44.4 ± 0.5 kcal/mol, energy change +3.1 ± 0.5 kcal/mol
  C=NC(O)(F)CN   Ea = 46.6 ± 0.5 kcal/mol, energy change -43.6 ± 0.5 kcal/mol
  C=N.NCC(=O)F   Ea = 48.0 ± 2.1 kcal/mol, energy change -35.8 ± 0.5 kcal/mol
  CN(F)C(=O)CN   Ea = 57.9 ± 2.1 kcal/mol, energy change -7.8 ± 0.5 kcal/mol
  CN(O)/C(F)=C/N   Ea = 73.4 ± 0.5 kcal/mol, energy change +3.6 ± 0.5 kcal/mol
  C=N.CN(O)[C]F   Ea = 83.2 ± 0.5 kcal/mol, energy change +45.7 ± 0.5 kcal/mol

Start: BO/C=N/C.CCC1(C)C=N1
  BO[C@H](N=C)N1C[C@@]1(C)CC   Ea = 29.7 ± 0.8 kcal/mol, energy change -27.4 ± 0.8 kcal/mol
  BO[C@H](N=C)[C@H]1N[C@@]1(C)CC   Ea = 36.9 ± 0.8 kcal/mol, energy change -31.3 ± 0.8 kcal/mol

Start: CC(=O)OC(=O)CN(C)C.P
  CC(=O)OP.CN(C)CC=O   Ea = 67.8 ± 0.8 kcal/mol, energy change +1.9 ± 0.8 kcal/mol
  CC(OP)OC(=O)CN(C)C   Ea = 67.8 ± 0.8 kcal/mol, energy change -9.9 ± 0.8 kcal/mol
  CC(=O)OC(CN(C)C)OP   Ea = 73.4 ± 0.8 kcal/mol, energy change -10.5 ± 0.8 kcal/mol

Start: C=CC(=C)C(C)(Br)C(C)(C)F
  Br.C=CC(=C)C(=C)C(C)(C)F   Ea = 47.0 ± 0.8 kcal/mol, energy change +14.4 ± 0.8 kcal/mol
  C=CC(=C)C(C)(Br)C(=C)C.F   Ea = 57.4 ± 0.8 kcal/mol, energy change +12.9 ± 0.8 kcal/mol
  C=C/C(C)=C(/CBr)C(C)(C)F   Ea = 68.9 ± 2.2 kcal/mol, energy change -3.6 ± 0.8 kcal/mol